Loss of hydrogen fluoride, calculated reaction energy and barrier (gas phase, no zero-point energy; products apart; closed-shell steps only; ±0.7 kcal/mol)

reaction energy, barrier in kcal/mol
CC1=CCCC(C(O)F)=C1N | CC1=CCCC(C=O)=C1N.F | -1 | 26
CC(=O)C(N)(F)CN | CC(=O)C(=N)CN.F | 13 | 43
COC(C)(F)CC=O | CO/C(C)=C/C=O.F | 12 | 48
CS(=O)(=O)OCC(=O)NCF | C=NC(=O)COS(C)(=O)=O.F | 23 | 59
C[C@]1(CCl)C[C@H](F)N1C#N | CC1(CCl)C=CN1C#N.F | 25 | 60
C=N[C@H]1NCOC[C@@]1(C)F | C=NC1NCOC=C1C.F | 13 | 67
C[C@]1(C(=O)F)CC[C@@H]1F | CC1(C(=O)F)C=CC1.F | 19 | 68
O=C1NC(=O)C(C(F)F)N1 | F.O=C1NC(=O)/C(=C/F)N1 | 17 | 70
O=C(CS)NCC(F)F | F.O=C(CS)N/C=C\F | 21 | 71
CCP(Br)C(C)(F)C=O | CCP(Br)C(C)=C=O.F | 4 | 73